[1,5] shift of a group, calculated (gas phase, no zero-point energy; closed-shell steps only; from a machine-learned potential)

(barrier, reaction energy; kJ/mol)
- CC12CSC(=CC=N1)C2 → CC1=NC=CC2(CS2)C1: 99 ± 3, -114 ± 3
- N=CC1(F)C=NC=C1O → N=CC1=CN=CC1(O)F: 212 ± 3, -32 ± 3
- C1=NC1c1cccs1 → C1=CC2N=CC=C1S2: 344 ± 3, 166 ± 2
- N[C@H]1C[C@@H](C#CC=C=O)S1 → NC1CC=C=C=CC(=O)S1: 182 ± 3, -10 ± 3
- C[C@]1(N=S)CS[C@]1(O)NOCl → C[C@@]1([C@](O)([S-])NOCl)C[S+]=N1: 186 ± 9, 130 ± 9
- N=CC1(F)C=NC=C1O → N=CC1=C(O)C=NC1F: 193 ± 3, -47 ± 3
- Clc1ccc(C2C=N2)cc1 → ClC12C=CC(=CN=C1)C=C2: 399 ± 3, 225 ± 3
- CCC1C=NC(C)=CC1 → CCC1CC=CN=C1C: 255 ± 3, -5 ± 3
- C=C/C=C(\CC)CC#N → C=C(/C=C/CC#N)CC: 372 ± 3, 0 ± 3
- C#CC1C(=O)C2=C(CC2)N1C → C#CC1O/C1=C1\CC\C1=N/C: 210 ± 3, 132 ± 3